Easiest reactions found, calculated (gas phase, no zero-point energy; relative to separate molecules; products apart, ions in contact; closed-shell steps only)

{
  "reactant": "C=CC(=O)CCC#N.[CH2-][S+](C)C",
  "reactions_kj_mol": [
    {
      "product": "[CH2-][S+](C)CC/C=C(\\O)CCC#N",
      "barrier": 206,
      "reaction_energy": -58,
      "error": 4,
      "type": "addition"
    }
  ]
}

{
  "reactant": "CO/C(=N/O)SC",
  "reactions_kj_mol": [
    {
      "product": "CSC(=O)N(C)O",
      "barrier": 233,
      "reaction_energy": -75,
      "error": 2,
      "type": "[1,3] shift of a group"
    }
  ]
}

{
  "reactant": "CCCNS.CNOCC=O",
  "reactions_kj_mol": [
    {
      "product": "CCCN(S)C(O)CONC",
      "barrier": 161,
      "reaction_energy": -59,
      "error": 3,
      "type": "addition"
    },
    {
      "product": "CC[C@@H](NS)[C@H](O)CONC",
      "barrier": 313,
      "reaction_energy": -74,
      "error": 3,
      "type": "addition"
    }
  ]
}

{
  "reactant": "C=NC(=N)NC.O=C1N=C1Cl",
  "reactions_kj_mol": [
    {
      "product": "C=N/C(NC1(Cl)N=C1[O-])=[NH+]/C",
      "barrier": 1,
      "reaction_energy": -60,
      "error": 3,
      "type": "addition"
    }
  ]
}

{
  "reactant": "ClN1N=CN1",
  "reactions_kj_mol": [
    {
      "product": "N=C/N=N/Cl",
      "barrier": 58,
      "reaction_energy": -120,
      "error": 2,
      "type": "ring opening"
    },
    {
      "product": "C1=NN=N1.Cl",
      "barrier": 157,
      "reaction_energy": 82,
      "error": 2,
      "type": "loss of hydrogen chloride"
    },
    {
      "product": "C1=[NH+]N=N1.[Cl-]",
      "barrier": 198,
      "reaction_energy": 187,
      "error": 9,
      "type": "dissociation"
    }
  ]
}

{
  "reactant": "O=CCOC#CCl",
  "reactions_kj_mol": [
    {
      "product": "C=COC(Cl)=C=O",
      "barrier": 142,
      "reaction_energy": -82,
      "error": 2,
      "type": "[3,3] sigmatropic shift"
    },
    {
      "product": "C=C=O.O=C=CCl",
      "barrier": 206,
      "reaction_energy": -95,
      "error": 2,
      "type": "loss of ketene"
    },
    {
      "product": "O=C=C(Cl)C1CO1",
      "barrier": 216,
      "reaction_energy": -95,
      "error": 2
    },
    {
      "product": "ClC=C1OC=CO1",
      "barrier": 240,
      "reaction_energy": -158,
      "error": 2
    },
    {
      "product": "O=C/C(Cl)=C1\\CO1",
      "barrier": 278,
      "reaction_energy": -100,
      "error": 2
    },
    {
      "product": "O/C=C/OC#CCl",
      "barrier": 292,
      "reaction_energy": 38,
      "error": 2,
      "type": "[1,3] hydrogen shift"
    }
  ]
}